Calculated reaction energies (gas phase, no zero-point energy; relative to separate molecules; from a machine-learned potential, ±0.7 kcal/mol)

reaction, reaction energy (kcal/mol)
C=C/C=C/OC.C=C=CCC(C)=O>>COC1C=CCC/C1=C\CC(C)=O,-52.1
C=C/C=C/OC.C=C=CCC#N>>C=C1[C@H](CC#N)CC=C[C@@H]1OC,-54.4
C=C/C=C/OC.C=C=CCC#N>>C=C=CCC1=NC(OC)C=CC1,-22.7
C=C/C=C/OC.C=C=CCC#N>>C=C=C[C@H](OC)[C@H](C=C)CC#N,-18.7
C=C/C=C/OC.C=C=CS>>C=C1CC=C[C@H](OC)[C@H]1S,-52.0
C=C/C=C/OC.C=C=CS>>C=C(C=S)C(C)/C=C/OC,-37.3
C=C/C=C/OC.C=C=CS>>COC1C=CC/C(=C/S)C1,-52.9
C=C/C=C/OC.C=C=CS>>C=CCC(OC)C(=C)C=S,-33.6
C=C/C=C/OC.C=C=CS>>C=CC(COC)C(=C)C=S,-33.9
C=C/C=C/OC.C=C=CS>>C#C[C@H](S)[C@@H](C)/C=C/OC,-20.1
C=C/C=C/OC.C=C=CS>>C#C[C@H](S)[C@@H](C=C)COC,-15.0
C=C=Cc1ccco1.C=CC(=C)OC>>C=C1C=C2OC=C[C@H]2C[C@@H]1C(=C)OC,-39.4
C=C=Cc1ccco1.C=CC(=C)OC>>C=C(OC)C(C)CC#Cc1ccco1,-24.2